[1,3] shift of a group, calculated barrier and reaction energy (electronic energies, gas phase; closed-shell steps only)

(barrier, reaction energy; kJ/mol)
CCC(N=C=O)OC(C)C → CC/C=N/C(=O)OC(C)C: 184 ± 3, -7 ± 3
CC(C)(S)OC=S → CC(C)(S)SC=O: 172 ± 2, -44 ± 2
C=NC(O)(F)CC → CC/C(O)=N\CF: 200 ± 2, -14 ± 2
C=COC(Cl)C=C → C=CO/C=C/CCl: 165 ± 2, -2 ± 2
N=N[C@@]1(Br)C[C@H]1Cl → ClC1CC(Br)=NN1: 156 ± 9, -150 ± 2
C#CN(C)B(O)CC=S → CC=C=NB(O)CC=S: 341 ± 9, -55 ± 3
CC(C)C(C)(C)C#CP(C)C → CP=C=C(C)C(C)(C)C(C)C: 316 ± 9, +18 ± 3
O=C=NC1=NC(=O)C1 → O=C1CC(=O)N=C=N1: 264 ± 2, +75 ± 2
N#CS[C@@H]1OC(F)=C2N[C@H]21 → N#CS[C@H]1[C@@H]2N[C@@]21C(=O)F: 68 ± 3, -165 ± 3
C=NC(O)(F)CC → CC/C(F)=N\CO: 281 ± 2, +17 ± 2